Isomers, calculated energies in kcal/mol (electronic energies, gas phase; best shapes found; from a machine-learned potential, ±0.6 kcal/mol)

C1=NNc2ccccc2C1 < N=N/C=C/c1ccccc1 < [N-]=[N+]=CCc1ccccc1 < N=N/C=C\c1ccccc1 < C1=C[C@H]2N=N[C@@H]3C[C@]23C=C1 < C1=C[C@H]2N3N=CC[C@]23C=C1 < C#[N+][N-]C1C=CC=CC1=C
0, 22, 23, 24, 47, 48, 80

---

CC1(F)C=CCS1 < FC1=CCCCS1 < F[C@]12C[C@H]1CCS2 < C=C[C@@H]1C[C@]1(F)S < FC1=CC1CCS
0, 4, 17, 31, 62

---

NC1=C(NCO)CC1=O < C=C1C(N)C(=O)N1CO < C=C(NCO)C(N)=C=O < [NH3+]C1=C([O-])C/C1=N\CO
0, 1, 17, 38

---

C/N=C\CC(F)C=O < CN[C@H]1C[C@@]1(F)C=O < C=N[C@H]1C[C@@]1(F)CO < CN1OC[C@]2(F)C[C@H]12 < C=[N+]1[CH-]C(C)(F)CO1
0, 7, 12, 41, 51